Calculated relative energies of isomers, eV (gas phase, electronic energies; best shapes found)

C[C@@]1([C@@H](F)Cl)O[C@H](N)SC1=S < C/C(=C(/S)SNC=O)C(F)Cl < C[C@@](OC=N)(C(=S)S)[C@@H](F)Cl
0.00, 0.36 ± 0.03, 0.56 ± 0.03

C=N[C@]1(C)C[C@H](C)[C@H]1C#N < C=N[C@@]12CC(=N)[C@@H]1[C@@H](C)C2 < C=CCC1(N=C)C=C(N)C1 < C=[N+]=C1CC([NH-])=CC(C)C1 < C=[N+]=C1C[C@H](C)[C@H]1C(=C)[NH-]
0.00, 1.10 ± 0.03, 1.18 ± 0.03, 1.82 ± 0.09, 2.89 ± 0.09